Loss of methanethiol, calculated barrier and reaction energy (electronic energies, gas phase; products apart; closed-shell steps only)

(barrier, reaction energy; kcal/mol)
C=C(N)C1(SC)CCCN1 | C=C(N)C1=NCCC1.CS | 41 ± 1 | 8 ± 1
CS[C@@](C)(S)[C@](O)(S)Cl | CC(=S)C(O)(S)Cl.CS | 42 ± 1 | 17 ± 1
CSC(O)C1=C(C)C1 | CC1=C(C=O)C1.CS | 48 ± 1 | 13 ± 1
CCNC(=C=C(C)OC)SC | CCN=C=C=C(C)OC.CS | 51 ± 1 | 23 ± 1
CSC1(C)SC=CS1 | C=C1SC=CS1.CS | 52 ± 2 | 21 ± 1
CS[C@@](C)(S)[C@](O)(S)Cl | C=C(S)C(O)(S)Cl.CS | 62 ± 2 | 24 ± 1
CCC[C@@H](CC)[C@@H](N)CS | CCCC(C=N)CC.CS | 100 ± 1 | 18 ± 1
CSCC(N)(CS)C(=N)Cl | CS.CSCC(=N)C(=N)Cl | 109 ± 1 | 20 ± 1